Calculated reactions, lowest barriers found (electronic energies, gas phase; reactants and products apart; closed-shell steps only)

Start: CC(O)/C=C1\NP1C
→ C[C@H](O)[C@@H]1C(=N)P1C: activation energy 1.58 ± 0.09 eV   ΔE -0.07 ± 0.02 eV  ([1,3] shift of a group)
→ C/C=C/C1=P(C)=N1.O: activation energy 1.65 ± 0.02 eV   ΔE 0.05 ± 0.02 eV  (loss of water)
→ CPN=C=CC(C)O: activation energy 2.26 ± 0.02 eV   ΔE -0.23 ± 0.02 eV
→ C=P/C(N)=C/C(C)O: activation energy 2.41 ± 0.02 eV   ΔE -0.33 ± 0.02 eV
→ C/P=C(N)/C=C(\C)O: activation energy 2.44 ± 0.09 eV   ΔE -0.69 ± 0.02 eV
→ C=C/C=C1\NP1C.O: activation energy 3.01 ± 0.02 eV   ΔE 0.51 ± 0.02 eV  (loss of water)
→ CC=C=C1NP1C.O: activation energy 3.40 ± 0.02 eV   ΔE 1.09 ± 0.02 eV  (loss of water)

Start: C#C/C(Cl)=C\C.O=CC(O)CO
→ C[C@H]1C(Cl)=C=CO[C@@H]1[C@@H](O)CO: activation energy 1.53 ± 0.04 eV   ΔE -0.15 ± 0.04 eV  ([4+2] cycloaddition)
→ C=C(O/C=C(\O)CO)/C(Cl)=C\C: activation energy 1.54 ± 0.04 eV   ΔE -1.01 ± 0.04 eV  (addition)
→ C[C@H]1O[C@@H]([C@@H](O)CO)C=C=C1Cl: activation energy 1.55 ± 0.04 eV   ΔE -0.04 ± 0.04 eV  ([4+2] cycloaddition)
→ C#C[C@H](Cl)[C@H](C)O/C=C(\O)CO: activation energy 1.89 ± 0.04 eV   ΔE -0.25 ± 0.04 eV  (addition)
→ C=C(OCC(O)C=O)/C(Cl)=C\C: activation energy 2.19 ± 0.04 eV   ΔE -1.31 ± 0.04 eV  (addition)
→ C/C=C(Cl)\C=C\OC(C=O)CO: activation energy 2.46 ± 0.04 eV   ΔE -1.20 ± 0.04 eV  (addition)

Start: Cl[BH2-]C1=[N+]2OCC(N1)S2
→ C=O.Cl[BH2-]c1nsc[nH+]1: activation energy 0.34 ± 0.03 eV   ΔE -1.62 ± 0.03 eV  (retro-cycloaddition)
→ Cl[BH-]1C2NC3C[O+]1N2S3: activation energy 0.48 ± 0.03 eV   ΔE -0.60 ± 0.03 eV
→ Cl[BH2-][C@]12N=[S+][C@H](CO1)N2: activation energy 0.69 ± 0.03 eV   ΔE 0.38 ± 0.03 eV  ([1,2] shift of a group)

Start: CO[C@H]1O[C@@H](C)NS1
→ C/C=[NH+]\[S-].COC=O: activation energy 1.03 ± 0.02 eV   ΔE 0.43 ± 0.03 eV  (retro-[3+2] cycloaddition)

Start: C=C=C1CC1F.CP1CC(=O)N1
→ CP1CC/C(=C2\CC2F)C(=O)N1: activation energy 2.61 ± 0.09 eV   ΔE -2.19 ± 0.04 eV

Start: FC(=S)SP1C=CC1
→ C=C/C=P/SC(F)=S: activation energy 0.92 ± 0.03 eV   ΔE 0.12 ± 0.02 eV  (ring opening)
→ FC(=S)SC1C=PC1: activation energy 1.15 ± 0.03 eV   ΔE 0.64 ± 0.02 eV  ([3,3] sigmatropic shift)
→ FP1C=CC1.S=C=S: activation energy 1.74 ± 0.03 eV   ΔE -0.68 ± 0.02 eV
→ FC1C=PC1.S=C=S: activation energy 2.36 ± 0.02 eV   ΔE 0.42 ± 0.02 eV
→ C1=CP=C1.FC(=S)S: activation energy 2.64 ± 0.02 eV   ΔE 2.79 ± 0.02 eV